Isomers, calculated energies in kcal/mol (gas phase, electronic energies; best shapes found; ±0.6 kcal/mol)

| isomer | energy |
|---|---|
| N[C@H]1OC[C@@]12CC=CO2 | 0.0 |
| NC1OC/C1=C/CC=O | 5.5 |
| NC1OC=C1C/C=C\O | 12.5 |

| isomer | energy |
|---|---|
| CC/C=C/C(N)=C(/C)N | 0.0 |
| CC/C=C/C(N)C(C)=N | 0.8 |
| CCC[C@H]1N=C(C)[C@H]1N | 7.6 |

| isomer | energy |
|---|---|
| CSC(=N)CCCN=C=N | 0.0 |
| CSC1CCCN(C#N)N1 | 14.5 |
| CS[C@H]1NN2CC[C@@H]1C2=N | 27.5 |
| C=CCC(NN=C=N)SC | 41.4 |

| isomer | energy |
|---|---|
| C/C=N\C(=O)C(N)=O | 0.0 |
| NC(=O)C1=NCCO1 | 0.0 |
| N=C(O)C1=NCCO1 | 12.8 |
| N/C(O)=C1\N=CCO1 | 27.1 |

| isomer | energy |
|---|---|
| CNSC(=O)C(C)=N | 0.0 |
| C/C=N/C(=O)SNC | 0.5 |
| CNSC1(O)N=C1C | 35.1 |

| isomer | energy |
|---|---|
| CC#C/C(=C\C)C(F)PO | 0.0 |
| CC#C[C@]1(CC)[C@@H](F)P1O | 0.4 |
| CC#C[C@]1(CC)[C@H](F)P1O | 2.0 |
| C=C=C=C(CC)C(F)PO | 14.2 |

| isomer | energy |
|---|---|
| CPC(C)(C)C1(N)CCSC1 | 0.0 |
| CCSCC(=N)C(C)(C)PC | 8.0 |
| [CH2-][SH+]CCC(=N)C(C)(C)PC | 66.3 |

| isomer | energy |
|---|---|
| O=C1CCC(O)S1 | 0.0 |
| O=C1CC(O)CS1 | 1.1 |
| O=C1CC(S)CO1 | 2.2 |
| O=C1CC(CO)S1 | 13.7 |
| O=CCC(=S)CO | 29.7 |
| O=C=CC(S)CO | 32.9 |

| isomer | energy |
|---|---|
| C[SiH2]C(O)C(=O)CF | 0.0 |
| C[SiH2]C(O)/C(O)=C\F | 13.2 |
| C[SiH2][C@H]1O[C@]1(O)CF | 16.4 |

| isomer | energy |
|---|---|
| C=C1OC[C@H]2C1=C[C@@H]2Cl | 0.0 |
| CC1=C2C=C(Cl)C2CO1 | 3.8 |
| C=C=C1C=C(Cl)C1CO | 12.1 |
| C=C[C@]12C=C(Cl)[C@H]1[C@@H]2O | 16.2 |
| C=C=C1C[C@]2(Cl)OC[C@H]12 | 18.3 |
| C=CC1=C(CO)C(Cl)=C1 | 28.9 |